Calculated reaction energies (electronic energies, gas phase; reactants and products apart; ±0.6 kcal/mol)

{"reactant": "C=C1COCOP1", "reactions_kcal_mol": [{"product": "C=C(C)POC=O", "reaction_energy": -17}, {"product": "C=C(COC)P=O", "reaction_energy": 3}, {"product": "P=C1COCOC1", "reaction_energy": 15, "type": "[1,3] shift of a group"}]}

{"reactant": "CCN(C)C(F)CC#N", "reactions_kcal_mol": [{"product": "CCN(C)/C=C\\C#N.F", "reaction_energy": 9, "type": "loss of hydrogen fluoride"}, {"product": "CCNC.N#C/C=C/F", "reaction_energy": 28}, {"product": "C=C.CNC(F)CC#N", "reaction_energy": 20, "type": "loss of ethylene"}, {"product": "CC/N=C/CC#N.CF", "reaction_energy": 20, "type": "loss of fluoromethane"}, {"product": "C/C=N/C.N#CCCF", "reaction_energy": 18}]}

{"reactant": "C=C/C(N)=C(/C)OCC", "reactions_kcal_mol": [{"product": "C=C.C=CC(N)C(C)=O", "reaction_energy": 10, "type": "loss of ethylene"}, {"product": "C=CC(N)(CC)C(C)=O", "reaction_energy": -17, "type": "[1,3] shift of a group"}, {"product": "CC1=C(N)[C@H](C)[C@H](C)O1", "reaction_energy": -21}, {"product": "CC1=C(N)CCC(C)O1", "reaction_energy": -23}]}

{"reactant": "C#C[C@H](F)[C@@](C)(N)O", "reactions_kcal_mol": [{"product": "C#CC(F)C(C)=O.N", "reaction_energy": 12, "type": "loss of ammonia"}, {"product": "C=C=CF.CC(N)=O", "reaction_energy": 3}, {"product": "C=C=CF.CC(=N)O", "reaction_energy": 13}, {"product": "C#C/C(F)=C(\\C)N.O", "reaction_energy": 11, "type": "loss of water"}, {"product": "C#CC(F)C(C)=N.O", "reaction_energy": 15, "type": "loss of water"}, {"product": "C#CC(F)C(=C)N.O", "reaction_energy": 18, "type": "loss of water"}, {"product": "C=C(N)O.C=C=CF", "reaction_energy": 26}, {"product": "CC(N)(O)C=C=CF", "reaction_energy": 3, "type": "[1,3] shift of a group"}]}

{"reactant": "CCPC(C)C#COC", "reactions_kcal_mol": [{"product": "CCP1/C(=C/OC)C1C", "reaction_energy": -18}, {"product": "C.CC/P=C\\C#COC", "reaction_energy": 14, "type": "loss of methane"}, {"product": "C.C=PC(C)C#COC", "reaction_energy": 21, "type": "loss of methane"}]}

{"reactant": "C=CNNON.O=C1CCPC1", "reactions_kcal_mol": [{"product": "NON/N=C/CC1(O)CCPC1", "reaction_energy": -18, "type": "addition"}, {"product": "C=CN(NON)C(=O)CCPC", "reaction_energy": -14}]}